Easiest reactions found, calculated (gas phase, electronic energies; products apart, ions in contact; closed-shell steps only; machine-learned potential)

reactant: C=C=C[C@@](C)(C=C)[C@@H]1CN1
product: C=C=CC(C)(C=C)/C=[NH+]/[CH2-]
barrier: 48.5 ± 0.7 kcal/mol
reaction energy: 22.3 ± 0.7 kcal/mol

reactant: CCC1OCCP1
product: CC/C=P/CCO
barrier: 57.5 ± 0.5 kcal/mol
reaction energy: 10.5 ± 0.5 kcal/mol

reactant: CCC1OCCP1
product: C/C=C/PCCO
barrier: 67.5 ± 0.5 kcal/mol
reaction energy: 10.4 ± 0.5 kcal/mol

reactant: CCC1OCCP1
product: C=CPC(O)CC
barrier: 76.7 ± 0.5 kcal/mol
reaction energy: 12.3 ± 0.5 kcal/mol

reactant: CCC(C)(C(N)=O)C1(C)CC1
product: C=C[C@@H](C)[C@](C)(CC)C(N)=O
barrier: 75.8 ± 2.1 kcal/mol
reaction energy: -4.5 ± 0.8 kcal/mol

reactant: CCC(C)(C(N)=O)C1(C)CC1
product: CCC(C)C1(C)CC1.N=C=O
barrier: 89.5 ± 0.8 kcal/mol
reaction energy: 15.1 ± 0.8 kcal/mol

reactant: C/C(O)=C(N)/C=C\O
product: CC(O)/C(N)=C\C=O
barrier: 26.1 ± 0.6 kcal/mol
reaction energy: -8.1 ± 0.6 kcal/mol

reactant: C/C(O)=C(N)/C=C\O
product: CC(=O)/C(N)=C\CO
barrier: 37.3 ± 0.6 kcal/mol
reaction energy: -2.5 ± 0.6 kcal/mol

reactant: C/C(O)=C(N)/C=C\O
product: CC(=O)C(N)CC=O
barrier: 48.9 ± 0.6 kcal/mol
reaction energy: -10.1 ± 0.6 kcal/mol

reactant: C/C(O)=C(N)/C=C\O
product: C=C=C(N)/C=C\O.O
barrier: 83.2 ± 0.6 kcal/mol
reaction energy: 30.6 ± 0.6 kcal/mol

reactant: Nc1ccc(CC=[NH2+])cc1
product: NCC=C1C=CC(=[NH2+])C=C1
barrier: 30.6 ± 0.7 kcal/mol
reaction energy: 9.9 ± 0.7 kcal/mol

reactant: Nc1ccc(CC=[NH2+])cc1
product: N=CCC1=CCC(=[NH2+])C=C1
barrier: 41.8 ± 0.7 kcal/mol
reaction energy: 18.4 ± 0.7 kcal/mol

reactant: Nc1ccc(CC=[NH2+])cc1
product: NC1=CCC2(C=C1)CC=[NH+]2
barrier: 49.0 ± 0.7 kcal/mol
reaction energy: 43.4 ± 0.7 kcal/mol

reactant: Nc1ccc(CC=[NH2+])cc1
product: N=C1C=CC(CC=[NH2+])=CC1
barrier: 84.2 ± 0.7 kcal/mol
reaction energy: 34.7 ± 0.7 kcal/mol

reactant: Nc1ccc(CC=[NH2+])cc1
product: [NH2+]=CCC1=C[C@@H]2N[C@@H]2C=C1
barrier: 94.2 ± 2.2 kcal/mol
reaction energy: 44.0 ± 0.7 kcal/mol

reactant: COCC=[NH2+]
product: C/[O+]=C/CN
barrier: 30.0 ± 0.4 kcal/mol
reaction energy: 21.5 ± 0.4 kcal/mol

reactant: COCC=[NH2+]
product: C=[O+]CCN
barrier: 46.0 ± 0.3 kcal/mol
reaction energy: 32.7 ± 0.3 kcal/mol

reactant: COCC=[NH2+]
product: C[OH+]CC=N
barrier: 52.4 ± 0.3 kcal/mol
reaction energy: 32.5 ± 0.3 kcal/mol

reactant: COCC=[NH2+]
product: C[OH+]C[C]N
barrier: 58.5 ± 0.3 kcal/mol
reaction energy: 54.1 ± 0.3 kcal/mol

reactant: COCC=[NH2+]
product: C/[NH+]=C\CO
barrier: 64.5 ± 0.4 kcal/mol
reaction energy: -3.7 ± 0.4 kcal/mol

reactant: COCC=[NH2+]
product: C=C[NH3+].C=O
barrier: 64.5 ± 0.4 kcal/mol
reaction energy: 7.1 ± 0.4 kcal/mol

reactant: COCC=[NH2+]
product: C[NH2+]C1CO1
barrier: 77.2 ± 0.4 kcal/mol
reaction energy: 16.1 ± 0.3 kcal/mol

reactant: COCC=[NH2+]
product: C1=[NH+]C1.CO
barrier: 79.0 ± 0.3 kcal/mol
reaction energy: 46.0 ± 0.4 kcal/mol

reactant: COCC=[NH2+]
product: C=[NH+]COC
barrier: 100.7 ± 0.4 kcal/mol
reaction energy: 10.2 ± 0.3 kcal/mol

reactant: COCC=[NH2+]
product: COCC#[NH+].[H][H]
barrier: 103.7 ± 0.3 kcal/mol
reaction energy: 56.4 ± 0.3 kcal/mol

reactant: C=C(CPC)C1C=C1
product: C=C(C)C1C=C1.C=P
barrier: 44.9 ± 0.6 kcal/mol
reaction energy: 27.6 ± 0.6 kcal/mol

reactant: C=C(CPC)C1C=C1
product: CP1CC1(C)C1C=C1
barrier: 54.1 ± 2.1 kcal/mol
reaction energy: -2.6 ± 0.6 kcal/mol

reactant: C=C(C)CC=[NH2+]
product: CC1CC=[NH+]C1
barrier: 53.4 ± 0.4 kcal/mol
reaction energy: -16.4 ± 0.4 kcal/mol

reactant: C=C(C)CC=[NH2+]
product: CC1=CC([NH3+])C1
barrier: 55.4 ± 0.4 kcal/mol
reaction energy: 9.7 ± 0.4 kcal/mol

reactant: C=C(C)CC=[NH2+]
product: C#CC.C=C[NH3+]
barrier: 60.5 ± 0.5 kcal/mol
reaction energy: 40.2 ± 0.4 kcal/mol

reactant: C=C(C)CC=[NH2+]
product: C=[NH+]CC(=C)C
barrier: 87.8 ± 0.4 kcal/mol
reaction energy: 10.4 ± 0.4 kcal/mol

reactant: C=C(C)CC=[NH2+]
product: C#[NH+].C=C(C)C
barrier: 91.1 ± 0.5 kcal/mol
reaction energy: 45.3 ± 0.4 kcal/mol

reactant: CC(C)C(=[NH2+])Cc1ccco1
product: CC(C)=C(N)CC1=[O+]C=CC1
barrier: 50.6 ± 0.8 kcal/mol
reaction energy: 30.3 ± 0.8 kcal/mol

reactant: CC(C)C(=[NH2+])Cc1ccco1
product: CC(C)C(=N)CC1=[O+]CC=C1
barrier: 69.3 ± 0.8 kcal/mol
reaction energy: 21.0 ± 0.8 kcal/mol

reactant: CC(C)C(=[NH2+])Cc1ccco1
product: CC(C)/C([NH3+])=C\c1ccco1
barrier: 79.6 ± 0.8 kcal/mol
reaction energy: 15.6 ± 0.8 kcal/mol

reactant: CC(C)C(=[NH2+])Cc1ccco1
product: CCC.[NH+]#CCc1ccco1
barrier: 100.8 ± 0.8 kcal/mol
reaction energy: 49.1 ± 0.8 kcal/mol

reactant: CC1(C)CC=CC=C1O
product: CC1(C)C=CC=CC1O
barrier: 45.5 ± 0.4 kcal/mol
reaction energy: 5.0 ± 0.4 kcal/mol

reactant: CC1(C)CC=CC=C1O
product: CC1(C)CC=CCC1=O
barrier: 57.4 ± 0.4 kcal/mol
reaction energy: -7.8 ± 0.4 kcal/mol

reactant: CC1(C)CC=CC=C1O
product: CC1=C(O)C=CC(C)C1
barrier: 63.3 ± 0.4 kcal/mol
reaction energy: 1.4 ± 0.4 kcal/mol

reactant: CC1(C)CC=CC=C1O
product: CC1(C)[C@@H]2CC=C[C@@]21O
barrier: 66.0 ± 0.4 kcal/mol
reaction energy: 17.3 ± 0.4 kcal/mol

reactant: CC1(C)CC=CC=C1O
product: CC1(C)CCC=CC1=O
barrier: 75.5 ± 0.4 kcal/mol
reaction energy: -10.9 ± 0.4 kcal/mol

reactant: CC1(C)CC=CC=C1O
product: C[C@@]12CC=C[C@@H](C1)[C@@H]2O
barrier: 80.8 ± 2.0 kcal/mol
reaction energy: 10.1 ± 0.4 kcal/mol

reactant: CC1(C)CC=CC=C1O
product: C[C@]12C[C@H](CC=C1O)C2
barrier: 82.5 ± 2.0 kcal/mol
reaction energy: 10.9 ± 0.4 kcal/mol

reactant: CC1(C)CC=CC=C1O
product: CC(C)C/C=C\C=C=O
barrier: 87.0 ± 0.4 kcal/mol
reaction energy: 15.9 ± 0.4 kcal/mol

reactant: C=C/C(N=C)=C(/C)C=S
product: C=N/C(=C/C)C(C)=C=S
barrier: 33.2 ± 0.6 kcal/mol
reaction energy: 5.4 ± 0.6 kcal/mol

reactant: C=C/C(N=C)=C(/C)C=S
product: C=N/C(=C\C)C(=C)C=S
barrier: 82.7 ± 0.7 kcal/mol
reaction energy: 5.2 ± 0.6 kcal/mol

reactant: C=C/C(N=C)=C(/C)C=S
product: C=C/C(=N\C)C(C)=C=S
barrier: 91.9 ± 0.7 kcal/mol
reaction energy: 3.4 ± 0.6 kcal/mol

reactant: C=C(Br)C(N)OC
product: C/C(Br)=C/N.C=O
barrier: 42.8 ± 0.5 kcal/mol
reaction energy: 7.0 ± 0.5 kcal/mol

reactant: C=C(Br)C(N)OC
product: C/C(Br)=C\N.C=O
barrier: 48.7 ± 0.5 kcal/mol
reaction energy: 10.5 ± 0.5 kcal/mol

reactant: C=C(Br)C(N)OC
product: COC/C(Br)=C\N
barrier: 65.0 ± 0.5 kcal/mol
reaction energy: 1.3 ± 0.5 kcal/mol

reactant: C=C(Br)C(N)OC
product: Br.C#CC(N)OC
barrier: 72.9 ± 0.5 kcal/mol
reaction energy: 34.9 ± 0.5 kcal/mol

reactant: C=C(Br)C(N)OC
product: C=C(Br)C=O.CN
barrier: 73.6 ± 0.5 kcal/mol
reaction energy: 10.5 ± 0.5 kcal/mol

reactant: C=C(Br)C(N)OC
product: CO[C@@H]1N[C@]1(C)Br
barrier: 82.5 ± 0.5 kcal/mol
reaction energy: 11.9 ± 0.5 kcal/mol

reactant: C=C(Br)C(N)OC
product: COC(N)/C=C\Br
barrier: 89.9 ± 0.5 kcal/mol
reaction energy: 1.6 ± 0.5 kcal/mol